Loss of hydrogen sulfide: 12 computed examples (electronic energies, gas phase; products apart; closed-shell steps only; from a machine-learned potential)

barrier, reaction energy in kcal/mol
C[C@@H]1O[C@@]1(C)[C@@H](N)S → C[C@@H]1O[C@@]1(C)C=N.S: 43.7 ± 0.6, 16.6 ± 0.6
SC1NC=CO1 → S.c1cocn1: 25.5 ± 0.4, -8.3 ± 0.4
CCC1=C(CS)CSN=C1C → C=C1CSN=C(C)/C1=C/C.S: 55.2 ± 2.2, 19.2 ± 0.8
C=C(C)NC(C)S → C=C(C)/N=C\C.S: 44.5 ± 0.5, 20.5 ± 0.5
CCC/C(=C(/C)S)N(C)C → C=C=C(CCC)N(C)C.S: 84.0 ± 0.7, 32.5 ± 0.7
O=C(S)CCS → O=C=CCS.S: 66.7 ± 0.4, 32.5 ± 0.4
COC/C(N)=N/C(O)S → COCC(=N)/N=C/O.S: 49.6 ± 0.6, 14.5 ± 0.6
CO[C@@](C)(Cl)[C@](C)(O)S → COC(C)(Cl)C(C)=O.S: 47.2 ± 0.7, 8.0 ± 0.7
CC/C(C)=C(\CCO)C(C)S → C=C/C(CCO)=C(\C)CC.S: 63.7 ± 2.1, 17.7 ± 0.8
C/N=C1\CCCC1(C)S → C=C1CCC/C1=N\C.S: 63.1 ± 2.1, 22.7 ± 0.6
C/N=C1\CCCC1(C)S → C=NC1=C(C)CCC1.S: 66.0 ± 2.1, 23.0 ± 0.7
C=C(C)NC(C)S → C=C(C)/N=C/C.S: 45.3 ± 0.5, 18.1 ± 0.5